Loss of formaldehyde, calculated reaction energy and barrier (gas phase, no zero-point energy; products apart; closed-shell steps only; from a machine-learned potential)

(reaction energy, barrier; kJ/mol)
C=C(/N=C/C)NCO → C=C(N)/N=C/C.C=O: +77 ± 2, 205 ± 2
C=CC1=CC(N)(OC)CCC1 → C=CC1C=C(N)CCC1.C=O: +66 ± 3, 198 ± 3
CCSC(C)(F)CO → C=O.CCSC(C)F: +89 ± 2, 407 ± 2
C#CN(CC)COCC → C=O.CCC=C=NCC: -18 ± 3, 359 ± 3
CC[C@H]1[C@@H](CO)CN1N → C=O.CCC1CCN1N: +90 ± 3, 401 ± 3
COC(C)(CF)N=S → C/C(CF)=N/S.C=O: -28 ± 9, 142 ± 9
CC(=C=S)OC=O → C=C([O-])C#[S+].C=O: +254 ± 2, 333 ± 2
C[C@H](Cl)[C@@H](CO)C(F)(F)Br → C=O.CC(Cl)CC(F)(F)Br: +74 ± 3, 406 ± 3
COCC(=O)CC(C)N → C=C(O)CC(C)N.C=O: +79 ± 3, 262 ± 3
C=CC(C)(C=O)C(=C)C → C=CC(=C)C(=C)C.C=O: +108 ± 2, 315 ± 2